Ring closure (ring of 6), calculated (gas phase, no zero-point energy; closed-shell steps only; ±0.6 kcal/mol)

(reaction energy, barrier; kcal/mol)
- C=N/C=C\C=C(C)C → CC1(C)C=CC=NC1: -16.9, 29.2
- C#C/C=C(\N)C=N → NC1=CNC=C=C1: 8.6, 81.4
- C=CN=C=C=C=CS → S/C=C1\C#CN=CC1: 13.5, 47.9
- C#C/C(C)=C(/CC)C(N)=S → CCC1=C(N)SC=C=C1C: 11.4, 24.9
- C/C(O)=C\C(F)=C/N=O → CC1(O)C=C(F)C=NO1: -18.7, 7.7
- C#C/C(=C\N=C\C)CC → CCC1=C=CC(C)N=C1: 9.0, 32.4